Lowest calculated barriers found (gas phase, no zero-point energy; reactants and products apart; ±0.7 kcal/mol)

**CCOC/C(C#N)=C(\C)F**

| product | barrier (kcal/mol) | reaction energy (kcal/mol) |
|---|---|---|
| C=C(C#N)C(C)F.CC=O | 50.0 | 5.0 |

* * *

**C=N[C@]([SiH3])(OC)[C@@H](N)[C@@H](C)S**

| product | barrier (kcal/mol) | reaction energy (kcal/mol) |
|---|---|---|
| C/C(S)=C/N.C/N=C(/[SiH3])OC | 45.1 | 10.6 |
| C=NC(=[SiH2])[C@@H](N)[C@@H](C)S.CO | 60.8 | 27.9 |
| C=C[C@H](N)[C@]([SiH3])(N=C)OC.S | 68.6 | 21.7 |
| C=NC([SiH3])(CN)OC.CC=S | 71.2 | 20.1 |
| CO[C@]1([SiH3])[C@@H](N)[C@@H](C)SN1C | 77.3 | -5.5 |

* * *

**CC(=O)/C(O)=N/[C@H]1C[C@@]1(C)S**

| product | barrier (kcal/mol) | reaction energy (kcal/mol) |
|---|---|---|
| CC(=O)C(O)/N=C/CC(C)=S | 40.6 | -7.6 |

* * *

**CC12OCN1S2.O=C(Cl)NCS**

| product | barrier (kcal/mol) | reaction energy (kcal/mol) |
|---|---|---|
| CC12OCN1S2.O/C(Cl)=N\CS | 37.1 | 20.6 |

* * *

**NB(N)NC(F)(S)C(=O)F**

| product | barrier (kcal/mol) | reaction energy (kcal/mol) |
|---|---|---|
| F.NB(N)NC(=S)C(=O)F | 29.3 | -3.8 |
| NB(N)[NH2+]C(F)([S-])C(=O)F | 34.0 | 18.8 |
| NB(N)N[C@]1(F)S[C@]1(O)F | 41.4 | 20.4 |
| NB1N[C@@](F)(S)[C@@](O)(F)N1 | 42.8 | -1.4 |
| F.NB(N)NC1(F)SC1=O | 43.7 | 26.0 |

* * *

**C=C=CC1OCS1**

| product | barrier (kcal/mol) | reaction energy (kcal/mol) |
|---|---|---|
| C=C=CC=O.C=S | 30.0 | 5.5 |
| C=C=CC=S.C=O | 39.8 | 6.1 |